Easiest reactions found, calculated (gas phase, electronic energies; relative to separate molecules; machine-learned potential, ±3 kJ/mol)

**CC(C)P[SiH3].O=C=C(Cl)C=S**

| product | barrier (kJ/mol) | reaction energy (kJ/mol) | kind |
|---|---|---|---|
| CC(C)P([SiH3])S/C=C(/Cl)C=O | 97 | -164 | addition |
| CC(CC(=O)/C(Cl)=C\S)P[SiH3] | 154 | -128 | addition |
| CC(C)P[SiH2]C(=O)/C(Cl)=C/S | 178 | -138 | addition |

**CC/C(P)=N/P.O=CC1=[PH]=C1**

| product | barrier (kJ/mol) | reaction energy (kJ/mol) | kind |
|---|---|---|---|
| CC[C@@H](P)N(P)[C@@]1(C=O)C=P1 | 92 | -95 | addition |
| CC/C(=N/P)PC1P/C1=C/O | 121 | -142 | addition |